Lowest calculated barriers found (gas phase, no zero-point energy; reactants and products apart; closed-shell steps only; from a machine-learned potential)

reaction, barrier, reaction energy (kJ/mol)
C=C(NB(C)C)C(C)(C)C >> C#CNB(C)C.CC(C)C  478 ± 3  171 ± 3
CCSC(C)(S)CCO >> CC(=S)CCO.CCS  176 ± 3  60 ± 3
CCSC(C)(S)CCO >> C=CC(C)(S)SCC.O  300 ± 3  49 ± 3
CCSC(C)(S)CCO >> C.CCSC(=S)CCO  341 ± 9  26 ± 3
CCSC(C)(S)CCO >> C=O.CCSC(C)(C)S  392 ± 3  68 ± 3
[BH3-][O+]1C[C@@H]1[C@H]1C=CCC1 >> BOCCC1C=CCC1  163 ± 3  -240 ± 3
[BH3-][O+]1C[C@@H]1[C@H]1C=CCC1 >> BO[C@H](C)[C@H]1C=CCC1  196 ± 3  -256 ± 3
[BH3-][O+]1C[C@@H]1[C@H]1C=CCC1 >> BO.C=CC1C=CCC1  213 ± 3  -180 ± 3
C=C=N[C@@H]1C[C@@]1(C)CCC >> C=C/N=C/C/C(C)=C/CC  249 ± 3  -59 ± 3
C=C=N[C@@H]1C[C@@]1(C)CCC >> C=C/N=C/C/C(C)=C\CC  250 ± 3  -59 ± 3
CC(C(N)=O)N1N(C)N1O >> CC([N-]/[N+](C)=N\O)C(N)=O  101 ± 9  -114 ± 3
CC(C(N)=O)N1N(C)N1O >> C[C@@H]1N2N(C)N2O[C@]1(N)O  142 ± 3  -12 ± 3
CC(C(N)=O)N1N(C)N1O >> CNN(N=O)C(C)C(N)=O  144 ± 3  -137 ± 3
CC(C(N)=O)N1N(C)N1O >> CC(NN(C)N=O)C(N)=O  147 ± 3  -144 ± 3
CC(C(N)=O)N1N(C)N1O >> CC(C(=N)O)N1N(C)N1O  190 ± 3  43 ± 3
CC(N)C1=CNO1.OCOCS >> C[C@@H](N)[C@]1(OCOCS)CNO1  163 ± 4  -108 ± 4
S=CSC12CP1N2 >> C1=[S+]CC2(N[P-]2)S1  114 ± 9  54 ± 9
S=CSC12CP1N2 >> S=C[NH+]1P2CC12[S-]  143 ± 2  68 ± 2
S=CSC12CP1N2 >> C=PC(=N)SC=S  159 ± 2  -28 ± 2
S=CSC12CP1N2 >> C=C(P=N)SC=S  172 ± 2  -68 ± 2
S=CSC12CP1N2 >> CC1(SC=S)N=P1  229 ± 2  -4 ± 2
C=CCC(C)(COC)OC >> C=CC/C(C)=C/OC.CO  296 ± 2  64 ± 2
C=CCC(C)(COC)OC >> C=CCC(C)COC.C=O  377 ± 9  49 ± 2